Computed reactant, transition state and product (electronic energies, gas phase; ±0.03 eV)

O=C=NC#CC(P)Cl → O=C=NC1=[C-]C(Cl)[PH2+]1 (ring closure (ring of 4))

11
reactant, positions in Å
O 2.5 -3.5 -1.8
C 2.1 -2.4 -1.5
N 1.9 -1.3 -1.3
C 1.0 -0.5 -0.8
C 0.2 0.3 -0.4
C -0.8 1.2 0.2
P -2.1 0.2 1.1
Cl 0.0 2.5 1.2
H -1.3 1.8 -0.6
H -2.6 1.3 1.8
H -1.2 -0.1 2.2

11
transition state, 1.91 eV above the reactant
O 0.6 -3.8 -0.8
C 0.8 -2.7 -0.9
N 1.1 -1.5 -1.0
C 0.6 -0.3 -0.5
C 1.0 1.0 -0.6
C -0.2 1.7 -0.0
P -0.8 0.1 0.6
Cl 0.1 3.0 1.2
H -0.8 2.2 -0.8
H -2.2 -0.1 1.0
H -0.3 0.1 1.9

11
product, 1.83 eV relative to the reactant
O 0.6 -3.8 -0.8
C 0.7 -2.7 -0.8
N 1.0 -1.5 -0.9
C 0.5 -0.3 -0.5
C 0.9 1.0 -0.7
C -0.2 1.8 -0.0
P -0.8 0.2 0.7
Cl 0.3 3.0 1.2
H -0.9 2.2 -0.7
H -2.1 -0.3 0.7
H -0.4 0.1 2.0

Changing bonds at start, saddle and product (Å; atoms numbered as listed): C4–P7 3.68, 1.89, 1.75


CC1(C)CC1(Br)C#CN → C=C(C)CC(Br)=C=CN

19
reactant, positions in Å
C 1.8 -0.5 1.6
C 1.0 -0.3 0.3
C 0.5 -1.6 -0.3
C 1.2 0.9 -0.5
C -0.0 0.9 0.3
Br -0.1 2.1 1.8
C -1.3 0.7 -0.3
C -2.4 0.6 -0.8
N -3.6 0.4 -1.4
H 2.2 0.4 2.0
H 1.3 -1.0 2.3
H 2.7 -1.1 1.3
H -0.1 -1.4 -1.2
H -0.1 -2.2 0.4
H 1.4 -2.1 -0.6
H 2.0 1.6 -0.2
H 1.1 0.8 -1.6
H -4.0 1.3 -1.8
H -4.3 -0.0 -0.8

19
transition state, 1.64 eV above the reactant
C 1.8 -0.5 1.4
C 1.0 -0.2 0.1
C 0.3 -1.3 -0.4
C 1.1 1.1 -0.5
C -0.1 1.5 0.4
Br 0.2 2.5 2.0
C -1.4 1.1 0.1
C -2.0 0.0 -0.3
N -3.0 -0.3 -1.2
H 1.9 0.4 2.0
H 1.4 -1.3 2.0
H 2.8 -0.8 1.1
H 0.2 -1.3 -1.5
H -1.0 -1.0 -0.2
H 0.4 -2.3 0.0
H 2.0 1.7 -0.3
H 0.8 1.1 -1.6
H -3.5 0.4 -1.6
H -3.5 -1.1 -1.0

19
product, -0.34 eV relative to the reactant
C 2.0 -0.7 1.3
C 1.5 -0.7 -0.1
C 1.4 -1.8 -0.8
C 1.0 0.6 -0.6
C -0.2 1.2 0.2
Br 0.3 2.5 1.6
C -1.4 0.8 0.1
C -2.6 0.3 0.0
N -3.6 0.7 -0.9
H 1.3 -0.4 2.1
H 2.3 -1.7 1.6
H 2.9 -0.1 1.5
H 1.0 -1.7 -1.8
H -2.9 -0.6 0.6
H 1.8 -2.7 -0.5
H 1.8 1.4 -0.5
H 0.7 0.6 -1.6
H -3.4 1.7 -1.2
H -4.5 0.6 -0.5

Changing bonds at start, saddle and product (Å; atoms numbered as listed): C2–C5 1.52, 2.07, 2.50; C3–H14 1.09, 1.29, 4.67; C8–H14 3.82, 1.46, 1.08